Calculated reaction energies (electronic energies, gas phase; reactants and products apart; closed-shell steps only; ±3 kJ/mol)

Reactions of CC(O)C1=C2[CH-][NH+]21
* CC(O)C#CC=N, energy change -381 kJ/mol
* C#CC(=N)C(C)O, energy change -403 kJ/mol
Reactions of CC(O)/C=C/c1cocn1
* CC=C=Cc1cocn1.O, energy change 109 kJ/mol  (loss of water)
* C=Cc1cocn1.CC=O, energy change 65 kJ/mol  (loss of acetaldehyde)
* C.O=C/C=C/c1cocn1, energy change 36 kJ/mol  (loss of methane)
Reactions of C/C=N/[C@@]1(O)CCO[C@H]1O
* CC=N.O=C1CCOC1O, energy change 66 kJ/mol
* C/C=N/C(O)(C=O)CCO, energy change 16 kJ/mol
* CC/N=C(\O)CCOC=O, energy change -43 kJ/mol
* C=CN[C@@]1(O)CCO[C@H]1O, energy change 17 kJ/mol  ([1,3] hydrogen shift)
* C/C=N/C(=O)C(O)OCC, energy change 6 kJ/mol
* C=CC(O)(/N=C/C)C(O)O, energy change 24 kJ/mol
Reactions of S=C1O[C@@]2(Cl)O[C@@H]12
* O=C(Cl)C1SC1=O, energy change -202 kJ/mol
* O=C(Cl)OC=C=S, energy change -137 kJ/mol
* O=C(Cl)C1OC1=S, energy change -121 kJ/mol
Reactions of C/N=C(/O)Cl.C=C1OC1=C
* C=C1OC1CN(C)C(=O)Cl, energy change -181 kJ/mol  (addition)
* C=N[C@@](O)(Cl)C[C@H]1OC1=C, energy change -101 kJ/mol  (addition)
* C=N[C@@](O)(Cl)[C@]1(C)OC1=C, energy change -116 kJ/mol  (addition)
Reactions of C#COC/C=C(\N=C)ON
* C=CC(C=C=O)(N=C)ON, energy change -150 kJ/mol  ([3,3] sigmatropic shift)
* C#COC/N=C(\C=C)ON, energy change -38 kJ/mol  ([1,5] shift of a group)
* C=N[C@]1(ON)[C@@H]2CO[C][C@@H]21, energy change 34 kJ/mol
* C#CO/C=C\C(=N/C)ON, energy change -25 kJ/mol  ([1,5] hydrogen shift)
* C#COCC1CN=C1ON, energy change -13 kJ/mol  (ring closure (ring of 4))
* C#COC/C=[C-]\[NH+]=C.N=O, energy change 331 kJ/mol
Reactions of O=C(F)C1=[C-][S+]=CC1
* O=C(F)C1=CCS[C]1, energy change -72 kJ/mol  ([1,2] hydrogen shift)
* O=C(F)C1[C]SC=C1, energy change -44 kJ/mol  ([1,2] hydrogen shift)
* C=CSC#CC(=O)F, energy change -64 kJ/mol  (ring opening)
Reactions of CC1(CBr)CCCN1
* C=C(CBr)CCCN, energy change 61 kJ/mol
* CC1(CBr)C[CH-]C[NH2+]1, energy change 290 kJ/mol  (hydrogen shift)
* C/C(=C/CCN)CBr, energy change 48 kJ/mol
* CCC/N=C(\C)CBr, energy change 42 kJ/mol